Isomers by computed energy, kcal/mol (gas phase, electronic energies; best shapes found; ±0.6 kcal/mol)

| isomer | energy |
|---|---|
| CC[C@H](C=O)[C@@H](C)COC | 0 |
| CC/C(=C\O)C(C)COC | 7 |
| CC[C@]1(CO)C[C@H]1COC | 17 |

| isomer | energy |
|---|---|
| C=CC1=NC(N)=CC1 | 0 |
| N=C1CCC2=CCN12 | 25 |
| NC1=NCC=C2CC21 | 32 |
| NC1=CCC2=CCN12 | 35 |
| N=C1[C@H]2C[C@]23CCN13 | 57 |
| N[C@H]1[C@H]2C[C@]23C=CN13 | 70 |

| isomer | energy |
|---|---|
| C/C(CS)=C1/CCCO1 | 0 |
| C=C(C)C1(S)CCCO1 | 2 |
| C=C(C)C(=S)CCCO | 9 |
| CC1(C)[C@H]2CO[C@]1(S)C2 | 16 |

| isomer | energy |
|---|---|
| N=NC1CC(=O)N1 | 0 |
| N=N/C=C\C(=N)O | 8 |
| N=NC(N)C=C=O | 14 |
| N=NC1C=C(O)N1 | 31 |
| NN1[C@H]2C(O)=N[C@H]21 | 48 |

| isomer | energy |
|---|---|
| N/C=N/O | 0 |
| N=CNO | 6 |
| NCN=O | 20 |

| isomer | energy |
|---|---|
| CNC1CCCOC1=O | 0 |
| C=C(NC)C(=O)OCC | 4 |
| C=C1N(C)C1(O)OCC | 56 |